Calculated reaction path (electronic energies, gas phase; from a machine-learned potential, ±0.7 kcal/mol)

C=C1O[C@H](O)[C@]1(Cl)C(C)C → CC(=O)C(Cl)(C=O)C(C)C

Start (Å)
C 1.90 1.70 -1.11
C 1.58 0.52 -0.59
O 2.15 -0.71 -0.86
C 1.45 -1.33 0.24
O 0.85 -2.51 -0.11
C 0.61 -0.03 0.43
Cl 0.80 0.69 2.05
C -0.85 -0.10 0.00
C -1.69 -0.92 0.98
C -1.45 1.29 -0.20
H 1.37 2.58 -0.79
H 2.70 1.79 -1.82
H 2.11 -1.54 1.07
H 0.33 -2.37 -0.91
H -0.85 -0.60 -0.97
H -2.70 -1.03 0.59
H -1.27 -1.90 1.15
H -1.76 -0.40 1.94
H -0.90 1.86 -0.94
H -2.48 1.20 -0.54
H -1.45 1.84 0.74

Saddle point (Å), 43.6 kcal/mol above the start
C 1.34 0.53 -1.86
C 1.72 0.43 -0.54
O 2.84 0.03 -0.09
C 1.22 -1.42 0.35
O 1.07 -1.99 -0.77
C 0.67 -0.01 0.50
Cl 1.06 0.58 2.12
C -0.83 0.11 0.20
C -1.66 -0.76 1.14
C -1.29 1.56 0.24
H 0.39 0.96 -2.12
H 2.12 0.54 -2.61
H 1.63 -1.99 1.17
H 1.00 -1.15 -1.47
H -0.96 -0.27 -0.81
H -2.71 -0.70 0.86
H -1.36 -1.80 1.10
H -1.57 -0.41 2.17
H -0.68 2.19 -0.41
H -2.32 1.63 -0.09
H -1.22 1.96 1.25

Product (Å), -19.1 kcal/mol from the start
C 1.34 0.29 -1.92
C 1.62 0.51 -0.46
O 2.52 1.22 -0.07
C 1.02 -1.74 0.40
O 0.55 -2.44 -0.46
C 0.70 -0.25 0.53
Cl 1.12 0.21 2.20
C -0.78 0.04 0.22
C -1.73 -0.72 1.15
C -1.08 1.53 0.26
H 0.51 0.94 -2.22
H 2.22 0.58 -2.49
H 1.75 -2.12 1.14
H 1.05 -0.73 -2.14
H -0.94 -0.34 -0.79
H -2.76 -0.52 0.86
H -1.57 -1.80 1.10
H -1.60 -0.39 2.18
H -0.43 2.11 -0.40
H -2.11 1.71 -0.04
H -0.95 1.92 1.27

Bond lengths, start to saddle to product (Å; atoms in order): O3-C4 1.45, 2.22, 3.34; O5-H14 0.96, 1.09, 2.45; C1-H14 4.37, 1.76, 1.09


CC(=S)SC1=NCCC1 → CC(=S)N1CCCC1=S ([1,3] shift of a group)

Start (Å)
C 1.24 -2.46 0.66
C 0.98 -2.50 -0.81
S 1.36 -3.77 -1.76
S 0.28 -1.14 -1.65
C -0.22 0.11 -0.52
N -0.26 0.06 0.75
C -0.81 1.33 1.24
C -0.75 2.32 0.07
C -0.72 1.39 -1.16
H 1.82 -1.57 0.92
H 1.76 -3.36 0.95
H 0.30 -2.36 1.20
H -1.83 1.14 1.57
H -0.24 1.66 2.11
H 0.17 2.89 0.11
H -1.58 3.01 0.05
H -1.71 1.22 -1.58
H -0.07 1.74 -1.96

Saddle point (Å), 24.8 kcal/mol above the start
C 2.17 -1.57 0.54
C 0.94 -1.72 -0.31
S 0.08 -3.12 -0.43
S 1.09 -0.59 -1.92
C 0.03 0.33 -0.94
N -0.07 -0.25 0.20
C -1.18 0.29 0.99
C -1.46 1.64 0.29
C -0.90 1.48 -1.14
H 2.96 -2.17 0.09
H 1.96 -1.95 1.54
H 2.50 -0.53 0.60
H -2.02 -0.40 0.92
H -0.89 0.40 2.03
H -0.91 2.43 0.81
H -2.51 1.90 0.30
H -1.67 1.19 -1.86
H -0.41 2.37 -1.52

Product (Å), -12.5 kcal/mol from the start
C 2.13 -1.59 0.43
C 0.68 -1.39 0.73
S -0.11 -2.39 1.76
S 1.70 0.42 -1.87
C 0.37 0.47 -0.93
N 0.01 -0.31 0.16
C -1.34 0.03 0.65
C -1.54 1.45 0.13
C -0.77 1.43 -1.18
H 2.26 -1.95 -0.59
H 2.52 -2.32 1.13
H 2.68 -0.65 0.50
H -2.06 -0.67 0.23
H -1.36 -0.06 1.73
H -1.10 2.16 0.82
H -2.60 1.69 0.01
H -1.37 1.01 -1.99
H -0.39 2.39 -1.51

Bond lengths, start to saddle to product (Å; atoms in order): C2-S4 1.75, 1.97, 3.33; C2-N6 3.24, 1.85, 1.39